[1,3] hydrogen shift, calculated barrier and reaction energy (electronic energies, gas phase; closed-shell steps only; ±0.6 kcal/mol)

barrier, reaction energy in kcal/mol
CSSC(=O)C1NS1 → CSS/C(O)=C1\NS1: 70.6, 25.6
CC(=N)N(C)CC=N → C=C(N)N(C)CC=N: 63.4, 10.2
C/C=C\O/C(=N\C)NO → C/C=C\O/C(=N\O)NC: 45.8, -3.5
C/C(=C\O)NC=N → C/C(CO)=N\C=N: 67.1, 1.2
CC(=O)[C@@]1(Br)C[C@H]1N → C=C(O)[C@@]1(Br)C[C@H]1N: 73.5, 12.2
N[C@@H]1C(=S)C[C@H]2C[C@H]21 → [NH3+][C@@H]1C(=S)C[C@H]2C[C-]21: 74.5, 70.4
CCCC(C=N)CC → CCC/C(=C\N)CC: 71.4, 0.2
CC(=N)N(C)CC=N → C=C([NH-])[NH+](C)CC=N: 78.5, 48.4
CNC(=O)C(O)/C=C/S → CN/C(O)=C(O)/C=C/S: 66.2, 23.2
C/C=C(\N=C=O)NBr → CC/C(N=C=O)=N/Br: 49.3, -10.9